Calculated reaction path (electronic energies, gas phase; ±0.7 kcal/mol)

CCC(F)(CCl)CCNC → C/C=C(/CCl)CCNC.F (loss of hydrogen fluoride)

Reactant (Å):
C -0.33 -1.92 1.57
C 0.17 -1.94 0.13
C 1.16 -0.84 -0.23
F 1.39 -0.98 -1.61
C 2.48 -1.11 0.46
Cl 3.75 0.07 0.06
C 0.64 0.56 0.01
C -0.71 0.84 -0.63
N -1.06 2.24 -0.45
C -2.32 2.57 -1.09
H -1.04 -2.73 1.73
H -0.85 -0.98 1.80
H 0.48 -2.04 2.29
H 0.64 -2.90 -0.09
H -0.67 -1.85 -0.56
H 2.85 -2.09 0.17
H 2.35 -1.08 1.54
H 0.58 0.74 1.09
H 1.38 1.26 -0.38
H -1.49 0.25 -0.16
H -0.67 0.55 -1.69
H -0.33 2.82 -0.84
H -3.13 2.04 -0.59
H -2.35 2.31 -2.15
H -2.52 3.64 -0.99

Transition state (Å), 61.7 kcal/mol above it:
C -0.94 -1.79 1.54
C 0.26 -2.03 0.66
C 1.08 -0.97 0.19
F 0.44 -1.40 -1.70
C 2.50 -1.31 -0.12
Cl 3.30 -0.22 -1.26
C 0.68 0.46 0.34
C -0.42 0.95 -0.59
N -0.84 2.28 -0.17
C -1.97 2.76 -0.96
H -1.64 -2.62 1.44
H -1.48 -0.88 1.27
H -0.66 -1.72 2.59
H 0.80 -2.96 0.83
H 0.02 -2.03 -0.57
H 2.55 -2.32 -0.53
H 3.05 -1.27 0.81
H 0.34 0.60 1.37
H 1.56 1.09 0.19
H -1.29 0.29 -0.53
H -0.07 0.90 -1.62
H -0.06 2.92 -0.29
H -2.85 2.17 -0.72
H -1.80 2.70 -2.05
H -2.18 3.80 -0.70

Product (Å), at 9.4 kcal/mol:
C -1.04 -1.94 1.43
C 0.34 -1.99 0.84
C 1.11 -0.94 0.53
F -0.77 -2.02 -2.01
C 2.49 -1.18 0.02
Cl 2.69 -0.52 -1.65
C 0.67 0.50 0.71
C -0.31 0.97 -0.36
N -0.70 2.35 -0.10
C -1.62 2.85 -1.12
H -1.77 -2.33 0.71
H -1.34 -0.93 1.69
H -1.10 -2.56 2.32
H 0.75 -2.98 0.67
H -0.17 -1.78 -1.35
H 2.73 -2.23 -0.03
H 3.23 -0.66 0.62
H 0.21 0.64 1.69
H 1.56 1.14 0.68
H -1.21 0.36 -0.33
H 0.13 0.83 -1.35
H 0.13 2.92 -0.10
H -2.56 2.30 -1.04
H -1.24 2.73 -2.14
H -1.82 3.90 -0.93

Changing bonds at start, saddle and product (Å; atoms numbered as listed): C2-H15 1.09, 1.26, 2.26; C3-F4 1.40, 2.05, 3.34; F4-H15 2.48, 1.36, 0.93